Substituent effects on [R]CC(=O)Cl with furan (addition), computed (gas phase, electronic energies; relative to separate molecules; lowest routes found; ±0.03 eV)

R = methyl: CCC(=O)Cl.c1ccoc1 → C/C=C(/Cl)OC1CC=CO1

R,barrier / eV,reaction energy / eV
methylthio,1.97,0.70
ethyl,2.07,0.67
formyl,1.70,0.40
silyl,2.00,0.63
methyl,2.12,0.68
H,2.14,0.77